Lowest calculated barriers found (electronic energies, gas phase; products apart; closed-shell steps only)

CC/N=C(/[NH-])O
  CC/N=C(/N)[O-]   activation energy 100 ± 2 kJ/mol, energy change -70 ± 2 kJ/mol


C#C/C(Cl)=C(/Cl)C(C)C
  C=C=C(Cl)C(Cl)=C(C)C   activation energy 216 ± 3 kJ/mol, energy change -2 ± 3 kJ/mol
  C=C=C(Cl)[C@]1(Cl)C[C@H]1C   activation energy 274 ± 9 kJ/mol, energy change 37 ± 3 kJ/mol
  CC=C=C(Cl)/C(Cl)=C/C   activation energy 333 ± 3 kJ/mol, energy change -12 ± 3 kJ/mol
  C#C[C@]1(Cl)C[C@@H](C)[C@@H]1Cl   activation energy 338 ± 9 kJ/mol, energy change 14 ± 3 kJ/mol


C[C@H]1CC(=N)[C@]1([SiH3])S
  C=CC([SiH3])(S)C(=C)N   activation energy 267 ± 3 kJ/mol, energy change 22 ± 2 kJ/mol
  C/C=C(\[SiH3])S.C=C=N   activation energy 269 ± 2 kJ/mol, energy change 127 ± 2 kJ/mol
  CCCC(=N)C([SiH3])=S   activation energy 271 ± 2 kJ/mol, energy change -16 ± 2 kJ/mol
  CC1=C([SiH3])C(=N)C1.S   activation energy 283 ± 3 kJ/mol, energy change 85 ± 2 kJ/mol
  C[C@@H](CC#N)[C@@H]([SiH3])S   activation energy 327 ± 2 kJ/mol, energy change -72 ± 2 kJ/mol